Retro-[2+2] cycloaddition: 6 computed examples (gas phase, no zero-point energy; products apart; closed-shell steps only)

(barrier, reaction energy; kcal/mol)
- O=C1S[C@@H](Br)[C@@H]1Br → Br/C=C/Br.O=C=S: 52.8 ± 0.5, 0.8 ± 0.5
- CC[C@@H](F)[C@H]1CCN1 → C=C.CCC(F)C=N: 59.0 ± 2.1, 14.1 ± 0.6
- C=NC1(C=O)CCO1 → C=NC(=C)C=O.C=O: 51.4 ± 2.1, 13.3 ± 0.6
- C[C@@H]1CCCN2OC[C@H]12 → C=O.CC1C=NCCC1: 38.6 ± 2.1, -27.0 ± 0.6
- O=C1CC(CBr)N1 → C=CCBr.N=C=O: 54.0 ± 0.5, 12.1 ± 0.5
- CN1CC[SiH2]1 → C=C.CN=[SiH2]: 60.0 ± 0.5, 47.9 ± 0.3